Computed reactions, easiest found (gas phase, no zero-point energy; relative to separate molecules; products apart, ions in contact; closed-shell steps only; from a machine-learned potential, ±0.6 kcal/mol)

O=C1O[C@@H]2[SiH2][C@@H]2O1
  O=C=O.O=CC=[SiH2]   barrier 43.6 kcal/mol; reaction energy -13.9 kcal/mol  (loss of carbon dioxide)
  O=c1occ([SiH3])o1   barrier 46.8 kcal/mol; reaction energy -24.4 kcal/mol

CC1CC(=S)N1.CNN(C)CO
  CC1CC([S-])=N1.C[NH2+]N(C)CO   barrier 64.8 kcal/mol; reaction energy 4.9 kcal/mol

C/C(N)=N/C(C)(C)S
  CC(=N)N=C(C)C.S   barrier 26.6 kcal/mol; reaction energy 18.5 kcal/mol  (loss of hydrogen sulfide)
  C=C(N)NC(C)(C)S   barrier 60.9 kcal/mol; reaction energy 12.4 kcal/mol  ([1,3] hydrogen shift)
  C.CC(=N)/N=C(/C)S   barrier 69.0 kcal/mol; reaction energy 16.0 kcal/mol  (loss of methane)

C=C(N)C=C=N.CC(C)=C=C=S
  CC(C)=C=CSCC(=N)C=C=N   barrier 26.8 kcal/mol; reaction energy -19.4 kcal/mol  (addition)

COC(=S)C(F)SC
  C=S.CO/C(S)=C\F   barrier 52.1 kcal/mol; reaction energy 44.3 kcal/mol
  CO/C(S)=C(\F)SC   barrier 60.8 kcal/mol; reaction energy 17.3 kcal/mol  ([1,3] hydrogen shift)
  C=O.CSC(F)C=S   barrier 79.0 kcal/mol; reaction energy 27.2 kcal/mol  (loss of formaldehyde)
  CO.CSC(F)=C=S   barrier 85.0 kcal/mol; reaction energy 39.6 kcal/mol  (loss of methanol)

FC1=C[C@@H]2S[C@H]12.N=C1CSCO1
  F[C@]1(NC2=CSCO2)C[C@@H]2S[C@@H]21   barrier 32.4 kcal/mol; reaction energy -30.9 kcal/mol  (addition)
  O=C1CSC[C@H]2[C@@H]3S[C@@H]3[C@@]2(F)N1   barrier 50.6 kcal/mol; reaction energy -56.9 kcal/mol

CC(F)OS(C)(=O)=O
  C=CF.CS(=O)(=O)O   barrier 48.5 kcal/mol; reaction energy 25.6 kcal/mol
  C=COS(C)(=O)=O.F   barrier 58.7 kcal/mol; reaction energy 24.4 kcal/mol  (loss of hydrogen fluoride)
  C=S(=O)(O)OC(C)F   barrier 70.1 kcal/mol; reaction energy 48.4 kcal/mol  ([1,3] hydrogen shift)

C=CC(=C=CC)C(C)=C=N
  C=CC(/C=C\C)=C(\C)C#N   barrier 33.3 kcal/mol; reaction energy -37.8 kcal/mol  ([1,5] hydrogen shift)
  C=CC(=C=CC)C1(C)C=N1   barrier 62.6 kcal/mol; reaction energy 17.6 kcal/mol
  C=C/C=C(\C=C)C(C)=C=N   barrier 68.1 kcal/mol; reaction energy -13.3 kcal/mol  ([1,3] hydrogen shift)
  C=C/C=C(/C=C)C(C)=C=N   barrier 70.8 kcal/mol; reaction energy -13.2 kcal/mol  ([1,3] hydrogen shift)